Calculated reaction path (electronic energies, gas phase; ±2 kJ/mol)

O[C@]1(Br)O[C@@H]1[SiH2]S → Br.O=C1OC1[SiH2]S (loss of hydrogen bromide)

Reactant (Å):
O -2.1 -0.2 0.2
C -1.2 -0.4 -0.8
Br -2.0 -0.4 -2.5
O -0.3 -1.4 -0.6
C 0.2 -0.0 -0.7
Si 1.0 0.7 0.9
S 2.9 -0.2 1.2
H -2.8 0.4 -0.1
H 0.7 0.1 -1.6
H 0.1 0.4 2.0
H 1.2 2.1 0.8
H 2.4 -1.5 1.3

Transition state (Å), 111 kJ/mol above it:
O -2.4 -0.5 0.0
C -1.2 -0.6 -0.4
Br -2.1 0.5 -2.7
O -0.4 -1.6 -0.2
C 0.1 -0.1 -0.5
Si 1.1 0.7 0.9
S 3.0 -0.2 1.0
H -2.8 0.1 -0.7
H 0.5 -0.0 -1.6
H 0.3 0.5 2.1
H 1.3 2.1 0.6
H 2.5 -1.4 1.4

Product (Å), at -5 kJ/mol:
O -2.3 -1.1 -0.2
C -1.1 -1.2 -0.2
Br -2.2 2.0 -1.3
O -0.2 -1.9 0.3
C 0.2 -0.6 -0.6
Si 1.0 0.7 0.5
S 2.9 0.0 1.0
H -2.6 0.7 -0.9
H 0.6 -0.9 -1.5
H 0.1 1.0 1.6
H 1.2 1.9 -0.4
H 2.4 -1.0 1.7

Changing bonds at start, saddle and product (Å; atoms numbered as listed): O1–H8 0.96, 1.01, 2.00; C2–Br3 1.94, 2.69, 3.56; Br3–H8 2.67, 2.12, 1.43